Lowest calculated barriers found (electronic energies, gas phase; products apart; closed-shell steps only; machine-learned potential)

Reactant: CCCC(N)N=C=C=O
Product: CCCC=N.N#CC=O
Barrier: 14.5 ± 0.7 kcal/mol
Reaction energy: -15.0 ± 0.6 kcal/mol

Reactant: CCCC(N)N=C=C=O
Product: C[C@@H]1C[C@H](N)N=C1C=O
Barrier: 54.5 ± 0.8 kcal/mol
Reaction energy: -47.2 ± 0.6 kcal/mol

Reactant: CCCC(N)N=C=C=O
Product: CCCC1N=C=C(O)N1
Barrier: 61.9 ± 0.7 kcal/mol
Reaction energy: 1.4 ± 0.6 kcal/mol

---

Reactant: CP1CCC(=O)C1(C)Cl
Product: C=C1C(=O)CCP1C.Cl
Barrier: 45.6 ± 0.6 kcal/mol
Reaction energy: 17.7 ± 0.6 kcal/mol

Reactant: CP1CCC(=O)C1(C)Cl
Product: C=PCC/C(O)=C(\C)Cl
Barrier: 55.3 ± 0.7 kcal/mol
Reaction energy: 32.5 ± 0.6 kcal/mol

Reactant: CP1CCC(=O)C1(C)Cl
Product: C=C(Cl)C(=O)CCPC
Barrier: 69.5 ± 2.1 kcal/mol
Reaction energy: 26.2 ± 0.6 kcal/mol

Reactant: CP1CCC(=O)C1(C)Cl
Product: CP1CC=C(O)C1(C)Cl
Barrier: 76.0 ± 0.6 kcal/mol
Reaction energy: 8.8 ± 0.6 kcal/mol

Reactant: CP1CCC(=O)C1(C)Cl
Product: C=C(Cl)P(C)CCC=O
Barrier: 84.5 ± 0.7 kcal/mol
Reaction energy: 24.7 ± 0.6 kcal/mol

Reactant: CP1CCC(=O)C1(C)Cl
Product: CP1C[C@@H](C=O)[C@]1(C)Cl
Barrier: 85.1 ± 0.6 kcal/mol
Reaction energy: 22.0 ± 0.6 kcal/mol

Reactant: CP1CCC(=O)C1(C)Cl
Product: CC(Cl)P(C)CC=C=O
Barrier: 92.0 ± 0.6 kcal/mol
Reaction energy: 23.9 ± 0.6 kcal/mol

---

Reactant: CCP(CO)CC(C)(C)OC
Product: C=C(C)CP(CC)CO.CO
Barrier: 67.1 ± 0.8 kcal/mol
Reaction energy: 16.9 ± 0.8 kcal/mol

Reactant: CCP(CO)CC(C)(C)OC
Product: C=P(O)(CC)CC(C)(C)OC
Barrier: 67.3 ± 2.1 kcal/mol
Reaction energy: -4.5 ± 0.8 kcal/mol

Reactant: CCP(CO)CC(C)(C)OC
Product: C.C=C(CP(CC)CO)OC
Barrier: 89.9 ± 2.1 kcal/mol
Reaction energy: 17.9 ± 0.8 kcal/mol

---

Reactant: CC1=C(C(=O)O)CCC(N)S1
Product: C/C(S)=C(/CCC=N)C(=O)O
Barrier: 43.5 ± 0.8 kcal/mol
Reaction energy: 19.3 ± 0.8 kcal/mol

Reactant: CC1=C(C(=O)O)CCC(N)S1
Product: CC1=CCCC(N)S1.O=C=O
Barrier: 59.3 ± 0.8 kcal/mol
Reaction energy: -3.4 ± 0.8 kcal/mol

Reactant: CC1=C(C(=O)O)CCC(N)S1
Product: C[C@@H]1S[C@@H]2CC[C@@]1(C(=O)O)N2
Barrier: 82.1 ± 0.8 kcal/mol
Reaction energy: -1.6 ± 0.8 kcal/mol